Isomers, calculated energies in kcal/mol (gas phase, no zero-point energy; best shapes found; ±0.8 kcal/mol)

CCC/C(O)=C1\C=CC=[S+]1  0
CCCC(=O)c1ccc[sH+]1  35
CC1CC(O)=C2C=CC1[SH+]2  59

---

CC1=C(CC=N)CN(N)C=N1  0
C=C(CC=N)/C(C)=N\C=N/N  10
C/C(CC=N)=C(/C)N=C=NN  17
C=C(CC=N)C(C)/N=C\N=N  25
C=C=C(C)/N=C\N(N)CC=N  41

---

C/C=C\C(=C=O)N(C)CNC  0
C=C[C@@H]1C(=O)[C@H]1N(C)CNC  20
C=C/C=C(/[C-]=O)[NH+](C)CNC  52

---

S=C1C=C(S)C=N1  0
S=C=CCN=C=S  8
S=C=NC1C=C1S  31